Lowest calculated barriers found (gas phase, no zero-point energy; products apart; closed-shell steps only; machine-learned potential, ±0.6 kcal/mol)

# C=C(N)C#CC#CC
* CC#CC#CC(C)=N, activation energy 63.7 kcal/mol, ΔE = -3.6 kcal/mol
* CC1=C=C=C=C(N)C1, activation energy 68.0 kcal/mol, ΔE = 47.7 kcal/mol
* CC=C=C=C1C=C1N, activation energy 95.4 kcal/mol, ΔE = 32.0 kcal/mol

---

# N#COC1(Br)CCOC1
* BrC1=CCOC1.N=C=O, activation energy 33.2 kcal/mol, ΔE = -8.2 kcal/mol
* BrC1=COCC1.N=C=O, activation energy 35.4 kcal/mol, ΔE = -10.3 kcal/mol
* BrC1=COCC1.N#CO, activation energy 51.3 kcal/mol, ΔE = 14.3 kcal/mol
* Br.N#COC1=COCC1, activation energy 55.5 kcal/mol, ΔE = 21.0 kcal/mol
* N#CBr.O=C1CCOC1, activation energy 55.6 kcal/mol, ΔE = 4.8 kcal/mol
* Br.N#COC1=CCOC1, activation energy 56.3 kcal/mol, ΔE = 22.9 kcal/mol
* O=C=N[C@H]1OCC[C@H]1Br, activation energy 56.6 kcal/mol, ΔE = -30.6 kcal/mol